Lowest calculated barriers found (gas phase, electronic energies; products apart; ±3 kJ/mol)

reaction, barrier, reaction energy (kJ/mol)
C=CCC#CNC(C)=O >> C=CCC#C/N=C(\C)O  174  +30
C=CCC#CNC(C)=O >> CC(=O)NC1=CC=CC1  242  -172
C=CCC#CNC(C)=O >> C=CCC=C=NC(C)=O  320  -13
C=CCC#CNC(C)=O >> C=C=O.C=CCC#CN  331  +161
C=CCC#CNC(C)=O >> C.C=CCC#CN=C=O  356  +68